Isomers by computed energy, kcal/mol (gas phase, no zero-point energy; best shapes found; machine-learned potential, ±0.6 kcal/mol)

| isomer | energy |
|---|---|
| CC(=O)Nc1cc(C=O)[nH]n1 | 0.0 |
| C/C(O)=N\c1cc(C=O)[nH]n1 | 8.2 |
| C=C(O)Nc1cc(C=O)[nH]n1 | 23.6 |
| CC(=O)NC1=CC(C=O)N=N1 | 28.3 |

| isomer | energy |
|---|---|
| CC(C)/N=C/[SiH2]Br | 0.0 |
| CC(C)N1C[SiH]1Br | 3.5 |
| CC(C)N/C=[SiH]/Br | 21.6 |
| CC(C)N1[SiH2]C1Br | 35.0 |